Loss of ethanol: 5 computed examples (gas phase, electronic energies; products apart; closed-shell steps only; ±0.7 kcal/mol)

barrier, reaction energy in kcal/mol
CCO/C(O)=C\Br | CCO.O=C=CBr | 42.4 | 17.4
C=N[C@@H](C)[C@@H](CC)OCC | C=N/C(C)=C\CC.CCO | 74.2 | 13.8
CCOC(C)=C=CPN | C=C=C=CPN.CCO | 80.6 | 27.6
O=C=C(Br)NCCCO | C=NC(Br)=C=O.CCO | 103.4 | 16.1
CCO[C@@H](O)[C@@H](N)CCNC | CCO.CNCCC(N)C=O | 48.3 | 16.7